Loss of water, calculated reaction energy (gas phase, no zero-point energy; products apart; closed-shell steps only)

reaction energy in kcal/mol
C=C(O)C(C)(O)OC | C=C(O)C(=C)OC.O | 16.9 ± 0.3
CN(O)C(C)(O)SCN=O | C=C(SCN=O)N(C)O.O | 18.9 ± 0.7
N=C(O)CB(O)O | N#CCB(O)O.O | 9.2 ± 0.5
CCC1=C(O)C1O | C/C=C1C=C/1O.O | 20.4 ± 0.3
C=C(N(C)OC)C(N)(O)CBr | C=C(/C(N)=C/Br)N(C)OC.O | 9.2 ± 0.8
CC1CCCC(C)(C)N1O | CC1=NC(C)(C)CCC1.O | -26.9 ± 0.7
C[C@H]1NB(CS)C[C@@](C)(O)O1 | C=C1CB(CS)NC(C)O1.O | 19.7 ± 0.8
C=C1O[C@H](C)C(C)(O)[C@@H](C)O1 | C=C1O[C@H](C)C(=C)[C@@H](C)O1.O | 17.6 ± 0.5
CSNC(C)(O)/C(C)=C(/O)P | CS/N=C(C)/C(C)=C(/O)P.O | 3.5 ± 0.8
N=C(CCO)CC(F)F | C=CC(=N)CC(F)F.O | 12.4 ± 0.6
CC(=N)B(O)O | CC1=NB1O.O | 60.6 ± 0.4
C[C@](O)(C=N)[C@@H](O)CO | C=C(O)C(C)(O)C=N.O | 10.1 ± 0.6